S=C=S with 9 partners: lowest computed barriers found (electronic energies, gas phase; relative to separate molecules; closed-shell steps only; ±1.8 kJ/mol)

| partner | products | barrier (kJ/mol) | reaction energy (kJ/mol) |
|---|---|---|---|
| methyl hydroperoxide | COOC(=S)S | 183 | 16 |
| formic acid | O=COC(=S)S | 146 | 70 |
| pyrrole | S=C1S[C@H]2NC=C[C@@H]12 | 167 | 78 |
| diazomethane | S=C1CN=NS1 | 65 | -37 |
| formonitrile oxide | S=c1oncs1 | 86 | -113 |
| methylamine | C[NH2+]C(=S)[S-] | 57 | 42 |
| dimethylborane | CB(C)SC=S | 75 | -85 |
| 1-methoxybutadiene | COC1C=CCSC1=S | 129 | -33 |
| nitric acid | O=[N+]([O-])OC(=S)S | 161 | 66 |